Substituent effects on [R]CO with hydroxyborane, calculated (electronic energies, gas phase; reactants and products apart; lowest routes found; machine-learned potential)

R = fluoro: BO.OCF → OBOCF.[H][H]

| R | barrier (kcal/mol) | reaction energy (kcal/mol) |
|---|---|---|
| ethynyl | 22.6 ± 0.4 | -28.7 ± 0.4 |
| fluoro | 22.8 ± 0.3 | -29.9 ± 0.3 |
| mercapto | 22.9 ± 0.3 | -26.1 ± 0.3 |
| 4-pyridyl | 23.0 ± 0.7 | -29.2 ± 0.7 |
| H | 23.7 ± 0.3 | -28.7 ± 0.3 |
| acetoxy | 25.2 ± 0.6 | -26.4 ± 0.6 |
| amino | 26.2 ± 0.3 | -25.8 ± 0.3 |
| trifluoromethoxy | 26.8 ± 0.6 | -25.9 ± 0.6 |
| hydroxy | 27.3 ± 0.3 | -27.2 ± 0.3 |